Computed reactions and their energies (electronic energies, gas phase; relative to the pair in contact; products in contact; ±0.5 kcal/mol)

{"reactant": "CS(=O)(=O)OO.[Cl-]", "reactions_kcal_mol": [{"product": "CS(=O)(=O)[O-].OCl", "reaction_energy": -21.2, "type": "substitution at oxygen"}, {"product": "CCl.O=S([O-])OO", "reaction_energy": 19.4, "type": "substitution at carbon"}]}